Computed barriers and reaction energies (gas phase, no zero-point energy; reactants and products apart; closed-shell steps only)

CC[N:3](/C=[N:4]/S)[O:2][CH2:1]C → CC/[N:3]=C\[NH:4]S.C[CH:1]=[O:2] (loss of acetaldehyde): broken C1–H5, O2–N3; formed N4–H5; barrier 40.1 ± 0.7 kcal/mol, ΔE -19.6 ± 0.6 kcal/mol

CC[O:1][N:2](CC)/[CH:3]=N/S → CC[N:2]=[C:3]=NS.CC[OH:1] (loss of ethanol): broken O1–N2, C3–H4; formed O1–H4; barrier 70.3 ± 0.6 kcal/mol, ΔE -14.8 ± 0.6 kcal/mol

---

SCc1ccc([C:1]#[N:2])cc1.[PH3:3] → SCc1ccc([C:1](=[NH:2])[PH2:3])cc1 (addition): broken P3–H4; formed C1–P3, N2–H4; barrier 52.7 ± 0.8 kcal/mol, ΔE -6.2 ± 0.8 kcal/mol

N#C[c:2]1cc[c:1](CS)cc1.[PH3:3] → N#C[C@:2]1([PH2:3])C=C[C@H:1](CS)C=C1 (addition): broken P3–H4; formed C1–H4, C2–P3; barrier 55.4 ± 0.8 kcal/mol, ΔE +14.9 ± 0.8 kcal/mol

N#C[c:2]1cc[c:1](CS)cc1.[PH3:3] → N#C[C@H:2]1C=C[C@:1](CS)([PH2:3])C=C1 (addition): broken P3–H4; formed C1–P3, C2–H4; barrier 55.9 ± 0.8 kcal/mol, ΔE +14.1 ± 0.8 kcal/mol

SCc1ccc(C#[N:1])[cH:2]c1.[PH3:3] → SCC1=C[CH:2]([PH2:3])C(=C=[NH:1])C=C1 (addition): broken P3–H4; formed N1–H4, C2–P3; barrier 64.6 ± 2.1 kcal/mol, ΔE +31.3 ± 0.8 kcal/mol

---

C[C:2](=[CH2:1])[N:3]=C=[C:4]=O → C[C:2]#[CH:1].O=[CH:4]C#[N:3] (fragmentation): broken C1–H5, C2–N3; formed C4–H5; barrier 37.2 ± 0.5 kcal/mol, ΔE -0.4 ± 0.5 kcal/mol

C=[C:1]([CH3:2])[N:3]=C=[C:4]=O → C=[C:1]=[CH2:2].O=[CH:4]C#[N:3] (fragmentation): broken C1–N3, C2–H5; formed C4–H5; barrier 38.3 ± 0.6 kcal/mol, ΔE +1.0 ± 0.5 kcal/mol

---

CCOC(C)C[O:1][CH2:2][OH:3] → CCOC(C)C[OH:1].[CH2:2]=[O:3] (loss of formaldehyde): broken O1–C2, O3–H4; formed O1–H4; barrier 48.8 ± 0.4 kcal/mol, ΔE +14.8 ± 0.4 kcal/mol

CC[O:1][CH:2](COCO)[CH3:3] → CC[OH:1].OCOC[CH:2]=[CH2:3] (loss of ethanol): broken O1–C2, C3–H4; formed O1–H4; barrier 73.8 ± 0.4 kcal/mol, ΔE +19.1 ± 0.4 kcal/mol

CC[O:1][CH:2](C)[CH2:3]OCO → C/[CH:2]=[CH:3]\OCO.CC[OH:1] (loss of ethanol): broken O1–C2, C3–H4; formed O1–H4; barrier 74.8 ± 0.4 kcal/mol, ΔE +17.6 ± 0.4 kcal/mol

C[CH2:1][O:2][CH:3](C)COCO → C[C:3](COCO)=[O:2].C[CH3:1] (loss of ethane): broken C1–O2, C3–H4; formed C1–H4; barrier 89.6 ± 0.4 kcal/mol, ΔE -0.2 ± 0.4 kcal/mol

---

O=C[CH:1]1[S:2][CH2:3][C:4]1=O → O=C[CH:1]=[S:2].O=[C:4]=[CH2:3] (retro-[2+2] cycloaddition): broken C1–C4, S2–C3; barrier 50.2 ± 0.5 kcal/mol, ΔE +29.0 ± 0.5 kcal/mol

O=C[CH:1]1[S:2][CH2:3][C:4]1=O → O=C[CH:1]=[C:4]=O.[S:2]=[CH2:3] (retro-[2+2] cycloaddition): broken C1–S2, C3–C4; barrier 50.2 ± 0.5 kcal/mol, ΔE +26.5 ± 0.5 kcal/mol

O=[CH:1][CH:2]1SC[C:3]1=O → O=[C:1]=[CH:2]SC[CH:3]=O (rearrangement): broken C1–H4, C2–C3; formed C3–H4; barrier 56.7 ± 0.5 kcal/mol, ΔE +6.2 ± 0.5 kcal/mol

O=C1CS[CH:2]1C=[O:1] → O=C1CS/[C:2]1=C/[OH:1] ([1,3] hydrogen shift): broken C2–H3; formed O1–H3; barrier 59.8 ± 0.5 kcal/mol, ΔE -1.3 ± 0.5 kcal/mol

O=C[CH:1]1SCC1=[O:2] → O=C[C:1]1=C([OH:2])CS1 ([1,3] hydrogen shift): broken C1–H3; formed O2–H3; barrier 73.9 ± 0.5 kcal/mol, ΔE +4.4 ± 0.5 kcal/mol

O=CC1S[CH2:1]C1=[O:2] → O=CC1S[CH:1]=C1[OH:2] ([1,3] hydrogen shift): broken C1–H3; formed O2–H3; barrier 80.6 ± 0.5 kcal/mol, ΔE +13.0 ± 0.5 kcal/mol

---

N#CN(C1CCC1)/[N:1]=C/[OH:2] → N#CN(C1CCC1)[NH:1]C=[O:2] ([1,3] hydrogen shift): broken O2–H3; formed N1–H3; barrier 41.1 ± 0.7 kcal/mol, ΔE -6.2 ± 0.7 kcal/mol

O/[CH:4]=[N:3]/[N:2](C#[N:1])C1CCC1 → C(=[NH:1])=[N:2]C1CCC1.O[C:4]#[N:3] (fragmentation): broken N2–N3, C4–H5; formed N1–H5; barrier 50.9 ± 0.7 kcal/mol, ΔE +3.2 ± 0.7 kcal/mol

N#C[N:1](/N=[CH:2]/O)C1CCC1 → N#C[NH+:1](/N=[C-:2]/O)C1CCC1 ([1,3] hydrogen shift): broken C2–H3; formed N1–H3; barrier 63.4 ± 0.7 kcal/mol, ΔE +61.7 ± 0.7 kcal/mol

N#C[N:1](/N=[CH:2]/O)[CH:3]1CC[CH2:4]1 → C1C[CH:4]=[CH:3]1.N#C/[N:1]=N/[CH2:2]O (fragmentation): broken N1–C3, C4–H5; formed C2–H5; barrier 65.3 ± 0.8 kcal/mol, ΔE +43.6 ± 0.7 kcal/mol

N#CN(/N=C/O)[CH:1]1[CH2:2][CH2:3][CH2:4]1 → N#CN(/N=C/O)[CH:1]=[CH2:4].[CH2:2]=[CH2:3] (retro-[2+2] cycloaddition): broken C1–C2, C3–C4; barrier 69.0 ± 2.1 kcal/mol, ΔE +23.1 ± 0.7 kcal/mol

---

O=C(O)C/C(=C/N=[CH2:1])[NH:2][SH:3] → O=C(O)CC(/C=N\[CH2:1][SH:3])=[NH:2] ([1,5] shift of a group): broken N2–S3; formed C1–S3; barrier 34.5 ± 0.7 kcal/mol, ΔE -3.5 ± 0.7 kcal/mol

C=N/[CH:1]=C(/CC(=O)O)N[SH:2] → C=N[CH2:1]/C(CC(=O)O)=[NH+]\[S-:2] ([1,4] hydrogen shift): broken S2–H3; formed C1–H3; barrier 38.9 ± 0.7 kcal/mol, ΔE +3.4 ± 0.7 kcal/mol

O=C(O)C/[C:2](=C/N=[CH2:1])N[SH:3] → O=C(O)C[CH:2]1C=N[CH2:1][S:3]N1 (rearrangement): broken S3–H4; formed C1–S3, C2–H4; barrier 52.5 ± 0.7 kcal/mol, ΔE -12.1 ± 0.7 kcal/mol

---

OCC[SH:1].[CH:2]#[N:3] → OCC[S:1][CH:2]=[NH:3] (addition): broken S1–H4; formed S1–C2, H4–N3; barrier 53.8 ± 0.4 kcal/mol, ΔE -10.1 ± 0.4 kcal/mol

SCC[OH:1].[CH:2]#[N:3] → SCC[O:1][CH:2]=[NH:3] (addition): broken O1–H4; formed O1–C2, H4–N3; barrier 53.9 ± 0.4 kcal/mol, ΔE -12.8 ± 0.4 kcal/mol